Calculated reactions, lowest barriers found (electronic energies, gas phase; relative to separate molecules; products apart, ions in contact; from a machine-learned potential)

# C=C=C=CS.O=C1CCN1O
1. C=C=C(C=S)C1(O)CCN1O; energy change -71 ± 3 kJ/mol   barrier 106 ± 3 kJ/mol
2. ON1CC[C@]12CC#C[C@@H](S)O2; energy change 74 ± 3 kJ/mol   barrier 178 ± 3 kJ/mol
3. ON1CC[C@]12CC#C[C@H](S)O2; energy change 88 ± 3 kJ/mol   barrier 187 ± 3 kJ/mol
4. CC#CC=[SH+].[O-]C1=CCN1O; energy change 167 ± 9 kJ/mol   barrier 189 ± 9 kJ/mol
5. C=C=C(C=S)OC1CCN1O; energy change -18 ± 3 kJ/mol   barrier 231 ± 3 kJ/mol

# C=CN(CCN)NC
1. C/C=N/CCN.C=N; energy change -35 ± 2 kJ/mol   barrier 189 ± 3 kJ/mol
2. C/C=N\CCN.C=N; energy change -22 ± 2 kJ/mol   barrier 211 ± 3 kJ/mol
3. CNN1CCNC1C; energy change -52 ± 2 kJ/mol   barrier 265 ± 3 kJ/mol
4. CNN1CCNCC1; energy change -49 ± 2 kJ/mol   barrier 293 ± 2 kJ/mol
5. C=CN(C)NC.C=N; energy change 96 ± 2 kJ/mol   barrier 326 ± 9 kJ/mol
6. C=CN.C=CNNC; energy change 70 ± 2 kJ/mol   barrier 350 ± 2 kJ/mol